Isomers, calculated energies in kJ/mol (gas phase, electronic energies; best shapes found; machine-learned potential, ±2 kJ/mol)

C=CN(C)C(F)=S  0
C=C(NC)C(F)=S  22
C/N=C(/C)C(F)=S  37
C/N=C(\C)C(F)=S  48
C=CC(F)(S)N=C  70
C/N=C1\CC1(F)S  160
C=C1N(C)C1(F)S  166